Calculated reaction energies (gas phase, no zero-point energy; relative to the pair in contact; ±4 kJ/mol)

C/C=C/C(C)=O.O=P([O-])(O)O
  C/C([O-])=C/C(C)OP(=O)(O)O   ΔE 51 kJ/mol
CC(=O)/C=C/c1ccc(Cl)cc1.[F-]
  C/C([O-])=C\C(F)c1ccc(Cl)cc1   ΔE 39 kJ/mol